Reactions found by calculation (electronic energies, gas phase; products apart; closed-shell steps only)

reactant: C1=[CH:2]CC[N:1]1[O:3][CH3:4]
product: C1=[N:1]CC[CH2:2]1.[O:3]=[CH2:4]
bonds: broken N1-O3, C4-H5; formed C2-H5
reaction energy: -108 ± 2 kJ/mol
barrier: 128 ± 2 kJ/mol

reactant: C[O:3][N:1]1C=[CH:2]CC1
product: C[O:3][CH:2]1C=[N:1]CC1
bonds: broken N1-O3; formed C2-O3
reaction energy: -146 ± 2 kJ/mol
barrier: 168 ± 9 kJ/mol

reactant: C[O:4][N:2]1C=C[CH2:3][CH2:1]1
product: C[O:4][CH2:1]/[N:2]=C\C=[CH2:3]
bonds: broken C1-C3, N2-O4; formed C1-O4
reaction energy: -74 ± 2 kJ/mol
barrier: 321 ± 2 kJ/mol


reactant: [SiH3]N1CC[CH:2]=[CH:1]1
product: [SiH3]N1CC[CH2:2][C:1]1
bonds: broken C1-H3; formed C2-H3
reaction energy: 124 ± 2 kJ/mol
barrier: 257 ± 2 kJ/mol

reactant: C1=C[CH2:2]C[N:1]1[SiH3:3]
product: C1=[N:1]C[CH:2]=C1.[SiH4:3]
bonds: broken N1-Si3, C2-H4; formed Si3-H4
reaction energy: 132 ± 2 kJ/mol
barrier: 279 ± 2 kJ/mol

reactant: [SiH3][N:2]1C=[CH:3]C[CH2:1]1
product: [SiH3]/[N:2]=C/[CH:3]1C[CH2:1]1
bonds: broken C1-N2; formed C1-C3
reaction energy: 63 ± 2 kJ/mol
barrier: 285 ± 9 kJ/mol

reactant: [SiH3][N:1]1C=C[CH2:2]C1
product: [SiH3][NH+:1]1C=C[CH-:2]C1
bonds: broken C2-H3; formed N1-H3
reaction energy: 230 ± 2 kJ/mol
barrier: 298 ± 2 kJ/mol


reactant: C1=C[CH2:2]C[N:1]1[Br:3]
product: C1=[N:1]C[CH:2]=C1.[BrH:3]
bonds: broken N1-Br3, C2-H4; formed Br3-H4
reaction energy: -47 ± 2 kJ/mol
barrier: 100 ± 2 kJ/mol

reactant: C1=[CH:2]CC[N:1]1[Br:3]
product: C1=[N:1]CC[CH:2]1[Br:3]
bonds: broken N1-Br3; formed C2-Br3
reaction energy: -112 ± 2 kJ/mol
barrier: 119 ± 9 kJ/mol